Computed reactions, easiest found (gas phase, no zero-point energy; products apart; closed-shell steps only)

C/C(=N/C(C)(C)O)SCN

| product | barrier (kcal/mol) | reaction energy (kcal/mol) |
|---|---|---|
| CC(=N)SCN.CC(C)=O | 46.5 ± 0.7 | 5.6 ± 0.7 |

C[C@@H](F)[C@@H]1CC=CO1

| product | barrier (kcal/mol) | reaction energy (kcal/mol) |
|---|---|---|
| C=CC1CC=CO1.F | 62.1 ± 0.6 | 17.7 ± 0.6 |
| C/C=C1/CC=CO1.F | 65.7 ± 0.6 | 11.8 ± 0.6 |
| C/C(F)=C/C/C=C\O | 67.2 ± 2.1 | 8.8 ± 0.6 |
| CC(F)C/C=C\C=O | 67.4 ± 0.6 | 1.3 ± 0.6 |
| CC(F)/C=C\CC=O | 68.9 ± 0.6 | 4.8 ± 0.6 |
| C/C(F)=C/CCC=O | 79.2 ± 0.6 | 0.6 ± 0.6 |

CC[C@@]1(N)N=C[C@@H]1C(C)(C)C

| product | barrier (kcal/mol) | reaction energy (kcal/mol) |
|---|---|---|
| CC/C(N)=N/C=C/C(C)(C)C | 37.0 ± 0.8 | -15.0 ± 0.8 |
| CCC(=N)C(C=N)C(C)(C)C | 67.8 ± 0.8 | -10.6 ± 0.8 |
| C/C=C(\N)C(C=N)C(C)(C)C | 73.8 ± 0.8 | -8.5 ± 0.8 |
| C/C=C1\N=CC1C(C)(C)C.N | 81.6 ± 0.8 | 17.6 ± 0.8 |
| CC[C@@]1(N)N2C[C@]21C(C)(C)C | 82.7 ± 2.1 | 20.1 ± 0.8 |
| CC[C@@]12NN1C[C@@H]2C(C)(C)C | 90.2 ± 2.1 | 29.6 ± 0.8 |

CC[C@@H](CO[C@H](C)O)OOC

| product | barrier (kcal/mol) | reaction energy (kcal/mol) |
|---|---|---|
| CC=O.CCC(CO)OOC | 48.1 ± 0.5 | 13.9 ± 0.4 |
| CC=O.CCC(=O)CO.CO | 68.8 ± 0.5 | -39.9 ± 0.4 |

O=C(F)[Si@@H](F)[C@H]1C=C1S

| product | barrier (kcal/mol) | reaction energy (kcal/mol) |
|---|---|---|
| F[SiH](F)C1C=C1S.[C-]#[O+] | 11.2 ± 0.6 | -36.4 ± 0.6 |
| O[C@@]1(F)[C@H]2C(=S)[C@H]2[Si@@H]1F | 36.0 ± 0.6 | 1.5 ± 0.6 |
| O=C(F)[Si@@H](F)[C@H]1[C@@H]2S[C@@H]21 | 47.8 ± 0.7 | -6.2 ± 0.6 |
| O=C(F)[SiH2]F.S=C1C=C1 | 62.7 ± 0.6 | 24.3 ± 0.6 |

CC(C#CCl)(CF)ON

| product | barrier (kcal/mol) | reaction energy (kcal/mol) |
|---|---|---|
| CC(=C=CCl)CF.N=O | 46.0 ± 0.7 | 19.6 ± 0.6 |
| CCC(F)(C#CCl)ON | 84.9 ± 0.6 | -6.0 ± 0.6 |